Isomers by computed energy, kJ/mol (gas phase, no zero-point energy; best shapes found; from a machine-learned potential, ±2 kJ/mol)

isomer,energy
C#C[C@@H]1C(=O)O[C@@H]1C,0
C#CC(=C=O)C(C)O,61
CC1OC=C=C1C=O,160

isomer,energy
CP(N)N1CNC1=O,0
CP1CNC(=O)N1N,51
CP1CN=C(O)N1N,124
CP(CN=C=O)NN,140
C=NC(=O)N(N)PC,173
C=PCNC(=O)NN,182
CP(CN)N1NC1=O,254
CP(CN[C]O)#[N+][NH-],336